Computed reactions, easiest found (gas phase, no zero-point energy; reactants and products apart; closed-shell steps only; machine-learned potential)

**NC(=C=O)CCC1C=C1**
1. N[C@]12CC[C@@H]3[C@H](C1=O)[C@@H]32; Ea = 87 ± 3 kJ/mol; energy change -228 ± 3 kJ/mol
2. N=C1CC[C@H]2C=C[C@@]12O; Ea = 132 ± 3 kJ/mol; energy change -209 ± 3 kJ/mol
3. N=C1CCC2(C=C2)C1O; Ea = 162 ± 3 kJ/mol; energy change -95 ± 3 kJ/mol

**CC1=C=CON([SiH3])C1**
1. C=N[SiH3].CC#CC=O; Ea = 26 ± 3 kJ/mol; energy change -165 ± 2 kJ/mol

**NCC1CCOCC1=S**
1. C=N.SC1=CCCOC1; Ea = 142 ± 3 kJ/mol; energy change 100 ± 3 kJ/mol
2. NCC1=C(S)COCC1; Ea = 176 ± 3 kJ/mol; energy change -1 ± 3 kJ/mol
3. C=C(S)C(CN)CC=O; Ea = 245 ± 3 kJ/mol; energy change 15 ± 3 kJ/mol
4. C=CC(CN)C(=S)CO; Ea = 342 ± 3 kJ/mol; energy change 44 ± 3 kJ/mol

**NCC1=C(N=S)OO1**
1. NCC(=O)C(=O)N=S; Ea = 30 ± 9 kJ/mol; energy change -326 ± 9 kJ/mol
2. N/C=C1\OO\C1=N\S; Ea = 74 ± 9 kJ/mol; energy change -91 ± 9 kJ/mol
3. N/C=C1/OO/C1=N/S; Ea = 90 ± 9 kJ/mol; energy change -78 ± 9 kJ/mol

**C=C1C(=C)[C@H](C)CC[C@@H]1S**
1. C=CC(C)C(=C)/C(C)=C\S; Ea = 313 ± 3 kJ/mol; energy change 89 ± 3 kJ/mol

**CNC(Cl)N=O.O=C1SS1**
1. CNC(Cl)[N+](=O)[S-].O=C=S; Ea = -3 ± 3 kJ/mol; energy change -131 ± 3 kJ/mol

**CC1=N[C@H](O)C2=C[C@@H]2C1**
1. CC(=N)CC1C=C1C=O; Ea = 170 ± 3 kJ/mol; energy change 6 ± 3 kJ/mol
2. C=C1CC2C=C2C=N1.O; Ea = 317 ± 3 kJ/mol; energy change 80 ± 3 kJ/mol

**CCN(C=O)NC**
1. C=N.CC/N=C/O; Ea = 244 ± 2 kJ/mol; energy change 40 ± 2 kJ/mol
2. C=C.CN/N=C/O; Ea = 275 ± 2 kJ/mol; energy change 150 ± 2 kJ/mol
3. C/C=N/C=O.CN; Ea = 293 ± 2 kJ/mol; energy change 24 ± 2 kJ/mol

**C=CO[C@H](C)[C@@H](C)CO**
1. C=CC(C)CO.CC=O; Ea = 188 ± 2 kJ/mol; energy change 32 ± 2 kJ/mol
2. C/C=C(\C)CO.CC=O; Ea = 198 ± 2 kJ/mol; energy change 25 ± 2 kJ/mol
3. C/C=C(\C)CO.C=CO; Ea = 286 ± 2 kJ/mol; energy change 63 ± 2 kJ/mol
4. C=COC(C)C(=C)C.O; Ea = 299 ± 2 kJ/mol; energy change 43 ± 2 kJ/mol
5. C[C@@H](CO)[C@@H](C)CC=O; Ea = 303 ± 8 kJ/mol; energy change -57 ± 2 kJ/mol
6. C#C.C[C@@H](O)[C@@H](C)CO; Ea = 341 ± 2 kJ/mol; energy change 132 ± 2 kJ/mol
7. C[C@H]1O[C@@H](C)[C@]1(C)CO; Ea = 389 ± 2 kJ/mol; energy change -8 ± 2 kJ/mol
8. C=COC(C)CC.C=O; Ea = 390 ± 2 kJ/mol; energy change 77 ± 2 kJ/mol
9. C=CC[C@@H](CO)[C@@H](C)O; Ea = 464 ± 2 kJ/mol; energy change -21 ± 2 kJ/mol

**C#CN([O-])S[NH+]=O**
1. C#CN=O.O=[NH+][S-]; Ea = 5 ± 9 kJ/mol; energy change -23 ± 9 kJ/mol
2. [O-][N+]1=C=CONS1; Ea = 37 ± 9 kJ/mol; energy change -73 ± 9 kJ/mol

**C[C@H]1OC[C@@](C)(C=S)[C@@H]1C**
1. C[C@@H]1[C@H]2C[C@@H](S)[C@]1(C)CO2; Ea = 263 ± 3 kJ/mol; energy change -45 ± 3 kJ/mol
2. C=C[C@@H](C)[C@](C)(C=S)CO; Ea = 285 ± 3 kJ/mol; energy change 59 ± 3 kJ/mol
3. C=C(C=S)COC(C)CC; Ea = 306 ± 9 kJ/mol; energy change 74 ± 3 kJ/mol
4. C/C=C(\C)C(C)(C=S)CO; Ea = 356 ± 3 kJ/mol; energy change 55 ± 3 kJ/mol

**O=C1C2=CC1OCCN2**
1. O=C=C1C=COCCN1; Ea = 63 ± 3 kJ/mol; energy change -117 ± 3 kJ/mol
2. C=COC1CC(=N)C1=O; Ea = 177 ± 3 kJ/mol; energy change -98 ± 3 kJ/mol